Computed reactions and their energies (gas phase, electronic energies; products apart; closed-shell steps only; ±0.7 kcal/mol)

Start: C[C@@H]1CC(=O)N(S)[C@]1(C)N
→ CC(=N)C(C)CC(=O)NS: ΔE = 11.4 kcal/mol
→ C.CC1CC(=O)N(S)C1=N: ΔE = 11.7 kcal/mol  (loss of methane)
→ CCCC(=O)N(S)C(C)=N: ΔE = 18.6 kcal/mol

Start: C=C1CCC(C)(C)SC1
→ C=C(C)CCC(=C)CS: ΔE = 21.9 kcal/mol
→ C=C(CS)CC=C(C)C: ΔE = 19.7 kcal/mol
→ C[C@@]12CC[C@@](C)(C1)SC2: ΔE = -13.5 kcal/mol
→ C=C1CCC(C)CSC1: ΔE = 5.3 kcal/mol